Lowest calculated barriers found (electronic energies, gas phase; products apart; machine-learned potential, ±0.7 kcal/mol)

Start: N#CC[SiH2]OCC(F)(F)F

| product | barrier (kcal/mol) | reaction energy (kcal/mol) |
|---|---|---|
| C=C=N[SiH2]OCC(F)(F)F | 48.5 | 9.5 |
| N#CC[SiH](F)OCC(F)F | 79.8 | -44.0 |
| F.N#CC[SiH2]OC=C(F)F | 80.2 | 33.8 |
| N#CC[SiH3].O=CC(F)(F)F | 84.9 | 52.3 |
| N=C=C[SiH2]OCC(F)(F)F | 87.7 | 19.8 |
| N=C1C[SiH2]OC1C(F)(F)F | 96.4 | 3.5 |
| [C-]#[N+][SiH](C)OCC(F)(F)F | 97.1 | -13.2 |